Addition: 7 computed examples (gas phase, no zero-point energy; relative to separate molecules; closed-shell steps only)

(reaction energy, barrier; kcal/mol)
C[C@@H]1O[C@@]1(F)S.O=C=C1CCN1 → C[C@@H]1O[C@@]1(F)SC(=O)[C@@H]1CCN1: -44.7 ± 0.8, 23.3 ± 0.8
COC(=O)/C=C/O.Cl → COC(=O)C(Cl)CO: -10.1 ± 0.6, 55.8 ± 0.6
COC(=O)/C=C/C(F)F.NN → COC(O)(/C=C/C(F)F)NN: 1.3 ± 0.8, 41.3 ± 0.8
COC(=O)/C=C/C(=O)O.[SiH4] → COC(=O)C/C=C(/O)O[SiH3]: -26.0 ± 0.7, 35.0 ± 0.8
COC(=O)/C=C/C(F)(F)F.c1ccncc1 → CO/C(O)=C/C(c1ccccn1)C(F)(F)F: -0.9 ± 1.1, 52.4 ± 1.2
C=C[SiH](C)C.C[C@@]1(F)O[C@H]1O → C[C@H](O[C@@H]1O[C@@]1(C)F)[SiH](C)C: -14.2 ± 0.8, 48.8 ± 0.8
C#CC/C=C\C(=O)OC.C=P → COC(=O)/C=C\C=C=CPC: -37.2 ± 0.8, 18.8 ± 0.8